Calculated reaction energies (electronic energies, gas phase; products apart; closed-shell steps only; from a machine-learned potential, ±0.6 kcal/mol)

**C[C@H]1C(=O)[C@@H]1CF**

| product | reaction energy (kcal/mol) |
|---|---|
| C/C=C/CF.[C-]#[O+] | -18.4 |
| C/C=C(O)\C=C\F | -15.2 |
| CCC(=O)/C=C/F | -25.4 |
| C=C1C(=O)C1C.F | 21.2 |

---

**OC1C=CN=CC1**

| product | reaction energy (kcal/mol) |
|---|---|
| OC1=CC=NCC1 | -6.7 |
| C=C/N=C\C=C\O | 15.6 |
| O.c1ccncc1 | -19.9 |
| OC1CC=CC=N1 | -4.5 |

---

**O=C[C@@]1(F)[C@H]2C=N[C@H]21**

| product | reaction energy (kcal/mol) |
|---|---|
| FC1=CO[C@H]2N=C[C@@H]12 | -21.3 |
| O=CC1(F)C=CN=C1 | -41.9 |
| O=C=C(F)C1C=NC1 | -8.1 |
| O=C=C(F)C1C=CN1 | -2.4 |
| O=C/C(F)=C1/C=NC1 | -22.5 |

---

**N[C@H]1[C@H]2SCCN12**

| product | reaction energy (kcal/mol) |
|---|---|
| N=C/C=N\CCS | 0.8 |
| C=NC(N)/C=[S+]/[CH2-] | 38.8 |
| N=CC1NCCS1 | -16.0 |

---

**C[C@@]1(O)CO[C@H](CN)OC1**

| product | reaction energy (kcal/mol) |
|---|---|
| CC(O)(CO)CO/C=C/N | 19.7 |
| C=C1COC(CN)OC1.O | 21.1 |
| CC1=COC(CN)OC1.O | 16.8 |
| CC(C)(O)COC(=O)CN | -13.4 |
| C.NCC1OCC(=O)CO1 | 17.4 |
| COC(CN)OCC(C)=O | 16.8 |

---

**B/C=C(/CC)N=C**

| product | reaction energy (kcal/mol) |
|---|---|
| CCC1=NCBC1 | -23.2 |

---

**C=C=C=C(BO)C(=C)N**

| product | reaction energy (kcal/mol) |
|---|---|
| NC1=C(BO)C#CCC1 | 12.6 |

---

**C[C@H]1C[C@@H]1CSCN**

| product | reaction energy (kcal/mol) |
|---|---|
| C=N.C[C@H]1C[C@@H]1CS | 22.6 |
| C=CC(C)CSCN | -3.6 |